Computed reactions, easiest found (gas phase, no zero-point energy; products apart)

reaction, barrier, reaction energy (kJ/mol)
CCCCC1(C)CN1O >> [CH2-]/[N+](O)=C(/C)CCCC  186 ± 3  +100 ± 3
CCCCC1(C)CN1O >> CCCCC1=NC1.CO  414 ± 9  +5 ± 3